Calculated reactions, lowest barriers found (electronic energies, gas phase; products apart; closed-shell steps only)

CP(C)CC[C@H](Br)[C@H]1CO1

| product | barrier (kcal/mol) | reaction energy (kcal/mol) |
|---|---|---|
| CC(=O)C(Br)CCP(C)C | 64.1 ± 2.1 | -27.0 ± 0.7 |
| CP(C)CC/C(Br)=C/CO | 67.1 ± 0.7 | -10.0 ± 0.7 |
| CP(C)CCC1[Br+][C-]1CO | 70.8 ± 0.7 | 58.2 ± 0.7 |
| CP(C)C[C@H]1[C@H](Br)[C@H]1CO | 74.6 ± 0.7 | -4.0 ± 0.7 |

CCC(Br)C1CCC1

| product | barrier (kcal/mol) | reaction energy (kcal/mol) |
|---|---|---|
| Br.C/C=C/C1CCC1 | 51.1 ± 0.6 | 21.2 ± 0.6 |
| CC[C@H]1CCC[C@@H]1Br | 52.5 ± 0.6 | -19.0 ± 0.6 |
| CC[C@H]1CCC[C@H]1Br | 55.0 ± 0.6 | -20.2 ± 0.6 |
| CCCCC/C=C/Br | 101.5 ± 2.1 | -0.1 ± 0.6 |
| CCC/C=C(\Br)CC | 103.1 ± 0.6 | -4.9 ± 0.6 |

C#CCCC(Br)OC

| product | barrier (kcal/mol) | reaction energy (kcal/mol) |
|---|---|---|
| Br.C#CC/C=C/OC | 39.8 ± 0.6 | 23.6 ± 0.6 |
| C#CCCC=O.CBr | 71.2 ± 0.6 | 8.5 ± 0.6 |
| C#CC/C=C/Br.CO | 80.8 ± 0.6 | 24.4 ± 0.6 |

NCC(Br)CCC=O

| product | barrier (kcal/mol) | reaction energy (kcal/mol) |
|---|---|---|
| Br.NC/C=C/CC=O | 49.6 ± 0.6 | 24.3 ± 0.6 |
| Br.N/C=C\CCC=O | 56.2 ± 0.6 | 18.8 ± 0.6 |
| C=C(Br)CN.C=CO | 64.7 ± 0.6 | 34.9 ± 0.6 |
| [NH3+]C[C-](Br)CCC=O | 66.0 ± 0.6 | 61.6 ± 0.6 |

C=CCCC(Br)SC

| product | barrier (kcal/mol) | reaction energy (kcal/mol) |
|---|---|---|
| Br.C=CC/C=C/SC | 38.7 ± 0.6 | 19.4 ± 0.6 |
| C=CCC(CBr)SC | 70.2 ± 0.6 | 0.1 ± 0.6 |
| CS[C@]1(Br)CC[C@@H]1C | 88.7 ± 0.6 | -0.8 ± 0.6 |

CC(C)CCCBr

| product | barrier (kcal/mol) | reaction energy (kcal/mol) |
|---|---|---|
| Br.C=CCC(C)C | 57.5 ± 0.6 | 21.0 ± 0.6 |
| Br.C=C(C)CCC | 76.7 ± 0.6 | 19.3 ± 0.6 |
| C.C/C=C/CCBr | 96.5 ± 2.1 | 20.1 ± 0.5 |